Reactions found by calculation (electronic energies, gas phase; products apart; from a machine-learned potential, ±2 kJ/mol)

reactant: CC/[C:1](=[N:2]/[F:3])[C:4](=O)[NH2:5]
product: CC[C:1]#[N:2].O=[C:4]=[NH:5].[FH:3]
bonds: broken C1–C4, N2–F3, N5–H6; formed F3–H6
barrier: 157 kJ/mol
reaction energy: -120 kJ/mol

reactant: CC/[C:1](=[N:2]/[F:3])[C:4](N)=O
product: CC[C:1]#[N:2].N[C:4](=O)[F:3]
bonds: broken C1–C4, N2–F3; formed F3–C4
barrier: 184 kJ/mol
reaction energy: -185 kJ/mol

reactant: CC/C(=N/F)C([NH2:1])=[O:2]
product: CC/C(=N/F)C(=[NH:1])[OH:2]
bonds: broken N1–H3; formed O2–H3
barrier: 199 kJ/mol
reaction energy: 56 kJ/mol

reactant: C[CH2:1]/C(C(N)=O)=[N:2]/F
product: C/[CH:1]=C(\C(N)=O)[NH:2]F
bonds: broken C1–H3; formed N2–H3
barrier: 258 kJ/mol
reaction energy: 42 kJ/mol